[1,2] shift of a group, calculated (gas phase, no zero-point energy; closed-shell steps only; machine-learned potential)

reaction energy in kJ/mol
- B[C@@H](O)[C@@](C)(F)C=C → C=CC(C)(F)[BH2-]C=[OH+]: 36 ± 2
- O=C=NC[N+](=O)[O-] → O=C=NCON=O: -1 ± 2
- CO[C@@H](Cl)N(OP)[C@@H](C)O → CO[C@@H](Cl)N([PH2]=O)[C@@H](C)O: -268 ± 3
- O=C1C=CC([O-])(F)C=C1OC(F)(F)F → O=C1C=C(OC(F)(F)F)C([O-])=CC1F: 13 ± 4
- N#CCN=C=O → [C-]#[N+]CN=C=O: 87 ± 2
- O=C1C=CC([O-])(F)C=C1OC(F)(F)F → O=C1C=CC([O-])=C(OC(F)(F)F)C1F: 3 ± 4
- [N-]=[N+]=N/C=C/c1ccc([N+](=O)[O-])cc1 → [N-]=[N+]=N/C=C/c1ccc(ON=O)cc1: 9 ± 4
- CCC(C)(BCF)NN → CC/C(=[NH+]\N)[BH-](C)CF: -11 ± 3
- CCC1=C([SiH3])NO1 → CCC1([SiH3])[C]NO1: 138 ± 2
- S=C1[C@@H]2NN[C@H]1N2 → [S-][C@@]12C=[NH+]N[C@@H]1N2: 44 ± 2
- NC1CONCC1=C=O → NC1C[NH+]([O-])CC1=C=O: 55 ± 3
- C=C1[C@@H](N=O)[C@H](O)N1C → C=C1C=[N+]([O-])C(O)N1C: -125 ± 3